Isomers by computed energy, kJ/mol (electronic energies, gas phase; best shapes found)

COP(=O)(CCC(=O)O)OC < COP1(O)(OC)CCC(=O)O1 < COP1(O)(OC)CC=C(O)O1 < COP(O)(=CCC(=O)O)OC < COP1(O)(CCC(=O)O)CO1 < COP1(OC)=CCC(O)(O)O1
0, 54 ± 3, 145 ± 3, 158 ± 3, 210 ± 3, 241 ± 3

CCCOC1C(=O)NN=C1C < CCCOC1C(C)=NN=C1O < C=C1NNC(=O)C1OCCC < CCCOC1=C([O-])[NH+]=NC1C < CCCOC1=C(C)N=[NH+]C1[O-]
0, 66 ± 3, 73 ± 3, 144 ± 9, 208 ± 3